Calculated reaction energies (gas phase, no zero-point energy; reactants and products apart; ±2 kJ/mol)

# FP1CN1.OCC#CCl
- CNP(F)OCC#CCl: ΔE = -197 kJ/mol

# O=C1OC=C2CC2S1
- O=C=S.O=CC1=CC1: ΔE = 44 kJ/mol
- O=C[C@]12C[C@H]1S2.[C-]#[O+]: ΔE = 57 kJ/mol